Easiest reactions found, calculated (gas phase, electronic energies; products apart; closed-shell steps only; ±0.02 eV)

CCCCC/N=C/N
* CCCCCNC=N, ΔE = +0.02 eV   barrier 2.09 eV  ([1,3] hydrogen shift)
* C=CCC.C=NCN, ΔE = +1.62 eV   barrier 2.89 eV

* * *

CC(=N)C1C=C1C
* C=C1[C@@H]2[C@H]1[C@]2(C)N, ΔE = +0.42 eV   barrier 2.00 eV
* C=C=C/C=C(\C)N, ΔE = -0.60 eV   barrier 2.09 eV
* CC1=CC/1=C(\C)N, ΔE = +0.61 eV   barrier 3.12 eV  ([1,3] hydrogen shift)

* * *

CCCC(C)(CC)CSC
* CC/C(C)=C/SC.CCC, ΔE = +0.84 eV   barrier 4.63 eV
* CC.CC/C=C(/C)CSC, ΔE = +0.84 eV   barrier 4.93 eV  (loss of ethane)